Calculated start, saddle point and product (gas phase, no zero-point energy; ±0.8 kcal/mol)

CC1CN(C)C=C(/C=N\O)O1 → CC1CN(C)C/C(=C\N=O)O1 ([1,5] hydrogen shift)

Reactant (Å):
C -1.46 -2.51 0.55
C -0.78 -1.17 0.63
C -1.38 -0.15 -0.32
N -0.67 1.11 -0.19
C -1.16 2.16 -1.06
C 0.71 0.95 -0.16
C 1.31 -0.23 0.08
C 2.75 -0.49 0.05
N 3.72 0.23 0.48
O 3.39 1.43 1.08
O 0.60 -1.39 0.31
H -1.41 -2.90 -0.47
H -0.98 -3.21 1.22
H -2.51 -2.42 0.84
H -0.83 -0.76 1.64
H -1.31 -0.54 -1.35
H -2.43 0.01 -0.08
H -0.64 3.09 -0.83
H -1.00 1.92 -2.12
H -2.22 2.30 -0.89
H 1.30 1.83 -0.38
H 3.06 -1.45 -0.36
H 2.43 1.41 1.26

Transition state (Å), 31.0 kcal/mol above it:
C -1.48 -2.54 0.18
C -0.84 -1.24 0.58
C -1.29 -0.06 -0.26
N -0.53 1.11 0.13
C -1.02 2.33 -0.49
C 0.86 0.90 -0.15
C 1.36 -0.41 0.08
C 2.76 -0.63 0.17
N 3.58 0.34 0.54
O 3.18 1.57 0.47
O 0.60 -1.43 0.48
H -1.28 -2.76 -0.87
H -1.08 -3.35 0.79
H -2.55 -2.49 0.33
H -1.03 -1.01 1.63
H -1.17 -0.30 -1.33
H -2.35 0.11 -0.06
H -0.42 3.17 -0.14
H -0.96 2.29 -1.59
H -2.05 2.49 -0.21
H 1.21 1.31 -1.10
H 3.14 -1.63 0.27
H 1.83 1.50 0.44

Product (Å), at 14.7 kcal/mol:
C -1.44 -2.55 -0.04
C -0.81 -1.27 0.46
C -1.27 -0.04 -0.27
N -0.55 1.10 0.26
C -1.06 2.35 -0.25
C 0.86 0.97 -0.09
C 1.42 -0.38 0.26
C 2.74 -0.64 0.46
N 3.79 0.28 0.42
O 3.55 1.36 -0.13
O 0.61 -1.44 0.33
H -1.25 -2.67 -1.11
H -1.02 -3.40 0.48
H -2.51 -2.53 0.12
H -1.01 -1.14 1.53
H -1.12 -0.16 -1.35
H -2.34 0.10 -0.09
H -0.51 3.18 0.20
H -0.97 2.43 -1.34
H -2.11 2.45 0.03
H 1.03 1.13 -1.17
H 3.04 -1.63 0.77
H 1.44 1.73 0.42

Bond lengths, start to saddle to product (Å; atoms in order): O10–H23 0.97, 1.35, 2.21; C6–H23 2.28, 1.29, 1.09